Calculated reaction energies (electronic energies, gas phase; reactants and products apart; closed-shell steps only; from a machine-learned potential)

**CS(=O)C1C(=O)NC(=O)C1CCO**

| product | reaction energy (kJ/mol) |
|---|---|
| C[S+](O)C1C(=O)N=C([O-])C1CCO | +143 ± 4 |
| CS(=O)C1C(=O)NC2(O)OCCC12 | +26 ± 4 |
| [CH2-][S+](O)C1C(=O)NC(=O)C1CCO | +125 ± 4 |
| C[S+](O)/C=C(\[O-])NC(=O)/C=C/CO | +205 ± 4 |
| CS(=O)CC1CCOC(=O)NC1=O | +20 ± 4 |
| CS(=O)C1CCCOC(=O)NC1=O | +45 ± 4 |
| C=O.CC1C(=O)NC(=O)C1S(C)=O | +82 ± 4 |

**CCC#CC1(C)CCNC1**

| product | reaction energy (kJ/mol) |
|---|---|
| C=NCCC(C)C#CCC | +48 ± 3 |
| CC/C=C1/[C@H]2CNC[C@@]12C | +10 ± 3 |
| C=NCC(C)(C)C#CCC | +46 ± 3 |
| C#CCC.CC1=CNCC1 | +92 ± 3 |

**OC1[C@H]2[C@H]1N2C(=S)Br**

| product | reaction energy (kJ/mol) |
|---|---|
| O/C=C\C=N\C(=S)Br | -250 ± 2 |
| OC1C=[N+](C(=S)Br)[CH-]1 | +58 ± 9 |
| O[C@H]1[C@@H]2N=C(Br)S[C@H]12 | -216 ± 2 |

**NC[C@H]1C(=O)NC(=O)[C@@H]1S**

| product | reaction energy (kJ/mol) |
|---|---|
| C=N.O=C1NC(O)=CC1S | +199 ± 3 |
| NCC1=C(O)NC(=O)C1S | +73 ± 3 |
| NC(=O)[C@@H]1CNC(=O)[C@@H]1S | -10 ± 3 |
| NC[C@H]1C(=O)N=C(O)[C@@H]1S | +70 ± 3 |
| NC[C@@H]1[C@H]2S[C@]1(O)NC2=O | +150 ± 3 |
| O=C1N[C@@]2(O)NC[C@@H]1[C@H]2S | +72 ± 3 |
| NCC1=CC(=O)NC1=O.S | +81 ± 3 |
| NCC1C(=O)NC(O)=C1S | +76 ± 3 |
| NCCC(=O)NC(=O)C=S | +106 ± 3 |

**C=C[C@](F)(C#CN)[C@@H](O)NN**

| product | reaction energy (kJ/mol) |
|---|---|
| C[C@H]1C(=C=N)[C@]1(F)[C@@H](O)NN | +10 ± 3 |
| C[C@@H]1C(=C=N)[C@]1(F)[C@@H](O)NN | +14 ± 3 |
| C=C=C(C#CN)C(O)NN.F | +91 ± 3 |
| C=CC(F)(C#CN)/C=N/N.O | +36 ± 3 |
| NC#C[C@@]1(F)CCO[C@H]1NN | -41 ± 3 |

**COC1OC1=S**

| product | reaction energy (kJ/mol) |
|---|---|
| COC1SC1=O | -60 ± 2 |
| COC=O.[C-]#[S+] | +17 ± 2 |

**CO[C@]12CC=C[C@H]1N2**

| product | reaction energy (kJ/mol) |
|---|---|
| C=C/C=C\C(=N)OC | -58 ± 2 |
| COC1=NC=CCC1 | -122 ± 2 |
| COC1C=CC=CN1 | -78 ± 2 |
| COC1=CCC=CN1 | -79 ± 2 |
| COC1=NCC=CC1 | -116 ± 2 |
| COC1=CC=CC1N | -55 ± 2 |
| C1=CC2N=C2C1.CO | +196 ± 2 |

**C=C(C)OCC1=CC1**

| product | reaction energy (kJ/mol) |
|---|---|
| C=C1CC1CC(C)=O | -142 ± 1 |
| CC1(C)OCC12C=C2 | +1 ± 1 |

**CCC(=N)C(=N)N(C)C**

| product | reaction energy (kJ/mol) |
|---|---|
| CCC(=N)C#N.CNC | +68 ± 3 |
| CC.CN(C)C(=N)C#N | +35 ± 3 |

**CC/C(N)=C(\CCO)OC**

| product | reaction energy (kJ/mol) |
|---|---|
| C=C(OC)C(N)CC.C=O | +88 ± 3 |
| CC[C@]1(N)OCC[C@@H]1OC | -40 ± 3 |
| CCC(=N)C(CCO)OC | -1 ± 3 |
| C=O.CC/C(N)=C(\C)OC | +84 ± 3 |

**CCN(N)OC.N=C/C(S)=C/O**

| product | reaction energy (kJ/mol) |
|---|---|
| CCN(NC(N)/C(S)=C/O)OC | -53 ± 4 |
| CON(N)[C@H](C)[C@@H](O)/C(S)=C\N | -55 ± 4 |

**CC(=N)C(C)(O)/C=C(/C)S**

| product | reaction energy (kJ/mol) |
|---|---|
| CC(=N)/C(C)=C\C(C)=S.O | +42 ± 3 |
| CC(=N)[C@](C)(O)[C@H]1S[C@@H]1C | -30 ± 3 |
| C/C(O)=C\C(C)S.C=C=N | +133 ± 3 |
| CC(=N)C(C)=C=C(C)S.O | +85 ± 3 |
| CC(=N)[C@]1(C)O[C@@H]1[C@@H](C)S | +33 ± 3 |
| CC(=O)/C=C(/C)S.CC=N | +29 ± 3 |